Lowest calculated barriers found (gas phase, no zero-point energy; products apart; closed-shell steps only; ±3 kJ/mol)

reaction, reaction energy, barrier (kJ/mol)
C=C(N)[C@](C)(F)[C@@H](C)F >> C=C(N)C(=C)C(C)F.F  63  235
C=C(N)[C@](C)(F)[C@@H](C)F >> C=CC(C)(F)C(=C)N.F  70  259
C=C(N)[C@](C)(F)[C@@H](C)F >> CC(=N)[C@](C)(F)[C@@H](C)F  -14  266
C=C(N)[C@](C)(F)[C@@H](C)F >> C=C(N)/C(C)=C(/C)F.F  60  295
C=C(N)[C@](C)(F)[C@@H](C)F >> C=C(C(C)=N)C(C)F.F  61  299
C=C(N)[C@](C)(F)[C@@H](C)F >> C[C@@]1(F)[C@H](F)C[C@]1(C)N  26  322
CN(C#CC#N)CO >> C=O.CN=C=CC#N  59  170
CN(C#CC#N)CO >> C=O.CNC#CC#N  81  223
CN(C#CC#N)CO >> C[N+](/[C-]=C/C#N)=C\O  96  240
CN(C#CC#N)CO >> N=C=C=C1CN1CO  161  419
C=C1SBC(=O)BN1C >> CN1B2C(=O)BSC21C  127  285